Calculated reactions, lowest barriers found (electronic energies, gas phase; reactants and products apart; machine-learned potential, ±0.6 kcal/mol)

reaction, barrier, reaction energy (kcal/mol)
O=C(F)CC1=CNC1>>C=C(C=N)CC(=O)F,30.4,-20.2
O=C(F)CC1=CNC1>>F[C@H]1C=C2CN[C@H]2O1,62.9,22.7
O=C(F)CC1=CNC1>>O[C@]1(F)C[C@]12C=NC2,70.5,27.0
N#C/C=C/CC#N.[N-]=[N+]=N>>N#CC[C@H]1N=NN[C@@H]1C#N,20.7,-20.0
N#C/C=C/CC#N.[N-]=[N+]=N>>N#CC[C@H]1NN=N[C@@H]1C#N,21.2,-18.7
N#C/C=C/CC#N.[N-]=[N+]=N>>N#C/C=C/CC(=N)N=[N+]=[N-],24.1,-9.4
N#C/C=C/CC#N.[N-]=[N+]=N>>N#CC/C=C/C(=N)N=[N+]=[N-],24.2,-11.6
N#C/C=C/CC#N.[N-]=[N+]=N>>N#CCC(CC#N)N=[N+]=[N-],32.5,-17.6
N#C/C=C/CC#N.[N-]=[N+]=N>>N#CC/C=C/c1nn[nH]n1,34.3,-26.4
CN(C)C(F)OC=O>>CN(C)C=O.O=CF,30.5,1.3
CN(C)C(F)OC=O>>C=NC.C=O.O=CF,63.9,44.0
CN(C)C(F)OC=O>>CN(C)C(O)F.[C-]#[O+],65.8,7.2
CN(C)C(F)OC=O>>CN(CC=O)C(O)F,93.9,8.2
F.N#C/C=C\C(=O)O>>N#C/C=C\C(O)(O)F,34.9,3.0
F.N#C/C=C\C(=O)O>>N=C(F)/C=C\C(=O)O,50.1,-3.5
F.N#C/C=C\C(=O)O>>N#CCC(F)C(=O)O,54.2,-10.0
F.N#C/C=C\C(=O)O>>N#CC(F)CC(=O)O,55.1,-10.0
CS.N#C/C=C/CN>>CSC(CN)CC#N,45.7,-23.1
ON[C@](F)(Cl)[C@@H](O)CS>>Cl.O/N=C(\F)C(O)CS,37.0,10.7
ON[C@](F)(Cl)[C@@H](O)CS>>F.[O-]/[NH+]=C(/Cl)C(O)CS,40.3,18.4
ON[C@](F)(Cl)[C@@H](O)CS>>O.ONC(F)(Cl)/C=C/S,72.7,14.9
ON[C@](F)(Cl)[C@@H](O)CS>>C=C(O)C(F)(Cl)NO.S,80.0,20.9
ON[C@](F)(Cl)[C@@H](O)CS>>C=S.OCC(F)(Cl)NO,116.5,29.1